Computed reactions and barriers (electronic energies, gas phase; products apart; closed-shell steps only; machine-learned potential)

C[C@H]1[C@H](C)C[C@H:2]([NH2:3])[CH2:1][C@@H]1C>>C[C@H]1[C@H](C)C[CH:2]=[CH:1][C@@H]1C.[NH3:3]
broken C1–H4, C2–N3; formed N3–H4
activation energy 3.40 ± 0.03 eV, energy change 0.67 ± 0.03 eV

C[C@H]1C[C@@H](N)C[C@@H:1](C)[C@@H:2]1[CH3:3]>>C[C@H]1C[C@@H](N)C[C:1](C)=[CH:2]1.[CH4:3]
broken C1–H4, C2–C3; formed C3–H4
activation energy 4.36 ± 0.09 eV, energy change 0.76 ± 0.03 eV

C[C@H]1[C@H](C)C[C@H:2]([NH2:3])[CH2:1][C@@H]1C>>CC([C@@H](C)[C@H](C)C[CH:2]=[NH:3])[CH3:1]
broken C1–C2, N3–H4; formed C1–H4
activation energy 4.52 ± 0.03 eV, energy change 0.88 ± 0.03 eV

NCC(S[BH:2][NH2:1])[C:3](=O)[Br:4]>>NCC1S[BH-:2]([Br:4])[NH2+:1][C:3]1=O
broken C3–Br4; formed N1–C3, B2–Br4
activation energy 1.16 ± 0.03 eV, energy change -0.34 ± 0.03 eV

NCC(SB[NH2:1])[C:2](=O)[Br:3]>>NCC1SB[NH:1][C:2]1=O.[BrH:3]
broken N1–H4, C2–Br3; formed N1–C2, Br3–H4
activation energy 1.21 ± 0.03 eV, energy change -0.17 ± 0.03 eV

NCC(S[BH:1]N)[C:2](Br)=[O:3]>>NC[C@@H]1S[B:1](N)[O:3][C@H:2]1Br
broken B1–H4; formed B1–O3, C2–H4
activation energy 2.15 ± 0.03 eV, energy change -1.50 ± 0.03 eV

NBSC(C[NH2:1])[C:2](Br)=[O:3]>>NBS[C@H]1C[NH:1][C@@:2]1(Br)[OH:3]
broken N1–H4; formed N1–C2, O3–H4
activation energy 2.37 ± 0.03 eV, energy change 0.72 ± 0.03 eV

NC(Cl)C(=S)C(=[NH:1])[OH:2]>>NC(Cl)C(=S)C([NH2:1])=[O:2]
broken O2–H3; formed N1–H3
activation energy 1.73 ± 0.03 eV, energy change -0.59 ± 0.02 eV

NC(Cl)C(=S)[C:2](=[NH:1])[OH:3]>>NC(Cl)C(=S)[C:2]#[N:1].[OH2:3]
broken N1–H4, C2–O3; formed O3–H4
activation energy 2.91 ± 0.02 eV, energy change 0.60 ± 0.02 eV

N=[C:1]([OH:2])[C:3](=S)C(N)Cl>>N=[C:1]=[O:2].NC(Cl)[CH:3]=S
broken C1–C3, O2–H4; formed C3–H4
activation energy 3.81 ± 0.02 eV, energy change 0.23 ± 0.02 eV

C1[C@H]2C[Si@H:3]2[C@@H:2]1N=[NH:1]>>C(C1C[SiH2:3]1)[CH-:2][N+]#[N:1]
broken N1–H4, C2–Si3; formed Si3–H4
activation energy 1.09 ± 0.02 eV, energy change -0.35 ± 0.02 eV

C1[C@@H:3]([N:2]=[NH:1])[Si@@H:5]2C[C@H:4]12>>C1[C@@H:3]2[C@H:4]1C[SiH2:5]2.[N:1]#[N:2]
broken N1–H6, N2–C3, C4–Si5; formed C3–C4, Si5–H6
activation energy 1.29 ± 0.09 eV, energy change -2.87 ± 0.02 eV

C1[C@@H]2C[C@@H:3]([N:2]=[NH:1])[Si@H]12>>C1[C@@H]2C[CH2:3][Si@H]12.[N:1]#[N:2]
broken N1–H4, N2–C3; formed C3–H4
activation energy 2.22 ± 0.09 eV, energy change -2.23 ± 0.02 eV

CO[C:1]1([Cl:2])ON[CH2:3]1>>CO[C:1]1=[CH:3]NO1.[ClH:2]
broken C1–Cl2, C3–H4; formed Cl2–H4
activation energy 1.28 ± 0.02 eV, energy change 1.18 ± 0.02 eV

CO[C:1]1([Cl:2])C[NH:3][O:4]1>>CO[C:1](C[NH:3][Cl:2])=[O:4]
broken C1–Cl2, N3–O4; formed Cl2–N3
activation energy 1.44 ± 0.02 eV, energy change -1.75 ± 0.02 eV

CO[C:1]1(Cl)[CH2:2][NH:3][O:4]1>>CO[C:1](Cl)=[O:4].[CH2:2]=[NH:3]
broken C1–C2, N3–O4
activation energy 2.03 ± 0.02 eV, energy change -1.78 ± 0.02 eV

C1NO[C:3]1([O:2][CH3:1])[Cl:4]>>C1NO[C:3]1=[O:2].[CH3:1][Cl:4]
broken C1–O2, C3–Cl4; formed C1–Cl4
activation energy 2.67 ± 0.02 eV, energy change -0.39 ± 0.02 eV

Cl[C:3]1([O:2][CH3:1])CN[O:4]1>>Cl[C:3](CN[O:4][CH3:1])=[O:2]
broken C1–O2, C3–O4; formed C1–O4
activation energy 3.07 ± 0.02 eV, energy change -0.84 ± 0.02 eV

CO[C:1]1([Cl:2])ON[CH2:3]1>>CO[C@@H:1]1ON[C@@H:3]1[Cl:2]
broken C1–Cl2, C3–H4; formed C1–H4, Cl2–C3
activation energy 3.10 ± 0.02 eV, energy change 0.30 ± 0.02 eV

Clc1ccc(C(OC(=[NH:3])[CH3:4])[CH:2]=[CH2:1])cc1>>Clc1ccc([C@@H]2OC(=[CH2:4])[NH:3][C@H:2]2[CH3:1])cc1
broken C4–H5; formed C1–H5, C2–N3
activation energy 2.61 ± 0.04 eV, energy change -0.20 ± 0.04 eV

C=CC(c1ccc(Cl)cc1)[O:1][C:2](=N)[CH3:3]>>C=CC(c1ccc(Cl)cc1)[OH:1].N=[C:2]=[CH2:3]
broken O1–C2, C3–H4; formed O1–H4
activation energy 3.35 ± 0.04 eV, energy change 1.67 ± 0.04 eV

C[C:3](F)([CH2:2]C(O)=[CH2:1])[OH:4]>>C[C:3](F)=[O:4].OC([CH3:1])=[CH2:2]
broken C2–C3, O4–H5; formed C1–H5
activation energy 1.61 ± 0.02 eV, energy change 0.31 ± 0.02 eV

C=C(O)C[C:1](C)([OH:2])[F:3]>>C=C(O)C[C:1](C)=[O:2].[FH:3]
broken C1–F3, O2–H4; formed F3–H4
activation energy 1.68 ± 0.02 eV, energy change 0.47 ± 0.02 eV

C=C(O)C[C:1](O)([CH3:2])[F:3]>>C=C(O)C[C:1](O)=[CH2:2].[FH:3]
broken C1–F3, C2–H4; formed F3–H4
activation energy 2.49 ± 0.02 eV, energy change 1.00 ± 0.02 eV

CC(O)(F)CC(=[CH2:1])[OH:2]>>CC(O)(F)CC([CH3:1])=[O:2]
broken O2–H3; formed C1–H3
activation energy 2.65 ± 0.03 eV, energy change -0.51 ± 0.02 eV

OC(=[CH2:1])[CH2:2][C:3](O)(F)[CH3:4]>>OC([CH3:1])=[CH2:2].O[C:3](F)=[CH2:4]
broken C2–C3, C4–H5; formed C1–H5
activation energy 2.98 ± 0.02 eV, energy change 1.39 ± 0.02 eV

C=C(O)C[C:1](F)([CH3:2])[OH:3]>>C=C(O)C[C:1](F)=[O:3].[CH4:2]
broken C1–C2, O3–H4; formed C2–H4
activation energy 3.95 ± 0.02 eV, energy change 0.34 ± 0.02 eV

CC([O:3][CH:2](N)C=[CH2:1])=[NH:4]>>CC(=[O:3])[NH:4][CH2:1]/C=[CH:2]/N
broken C2–O3; formed C1–N4
activation energy 1.41 ± 0.02 eV, energy change -0.58 ± 0.02 eV

N=[C:4]([O:3][CH:2](N)C=[CH2:1])[CH3:5]>>N/[CH:2]=C/[CH2:1][CH3:5].N=[C:4]=[O:3]
broken C2–O3, C4–C5; formed C1–C5
activation energy 3.39 ± 0.03 eV, energy change -0.03 ± 0.02 eV

CC(OC(N)[CH:2]=[CH2:1])=[NH:3]>>CC1=[N:3][C@@H:2]([CH3:1])[C@H](N)O1
broken N3–H4; formed C1–H4, C2–N3
activation energy 3.50 ± 0.03 eV, energy change -0.81 ± 0.02 eV

C=CC(N)[O:1][C:2](=N)[CH3:3]>>C=CC(N)[OH:1].N=[C:2]=[CH2:3]
broken O1–C2, C3–H4; formed O1–H4
activation energy 3.54 ± 0.02 eV, energy change 1.73 ± 0.02 eV

CC(=N)OC([CH:2]=[CH2:1])[NH2:3]>>CC(=N)O[C@@H]1[C@@H:2]([CH3:1])[NH:3]1
broken N3–H4; formed C1–H4, C2–N3
activation energy 3.57 ± 0.02 eV, energy change 0.63 ± 0.02 eV